Calculated reaction energies (electronic energies, gas phase; products apart; machine-learned potential, ±3 kJ/mol)

product, reaction energy (kJ/mol)

**CS[C@@]1(O)CN=N[C@H]1F**
CS.O=C1CN=NC1F	79
C=NNC(F)C(=O)SC	-17
CSC(=O)CN/N=C\F	-31
CSC1=CN=NC1F.O	55
CSC1=C(F)N=NC1.O	35
CSC1(O)C=NN=C1.F	42